[R]C=C(O)CC(F)(F)F: computed barriers against R (gas phase, electronic energies; products apart; closed-shell steps only; lowest routes found; ±0.8 kcal/mol)

R = acetamido: CC(=O)N/C=C(\O)CC(F)(F)F → CC(=O)NC=C=O.CC(F)(F)F

barrier, reaction energy (kcal/mol)
R = methoxymethyl, 99, 17
R = dimethylphosphino, 97, 13
R = trifluoromethyl, 99, 16
R = methyl, 95, 16
R = acetamido, 102, 25
R = H, 95, 13